Computed reactions and their energies (gas phase, electronic energies; products apart; closed-shell steps only; machine-learned potential)

reactant: C=CC1CNC=C=C1N
product: C=CC1CNC=CC1=N
reaction energy: -42.4 ± 0.6 kcal/mol

reactant: C=CC1CNC=C=C1N
product: C=NC=C=C(N)/C=C\C
reaction energy: -1.6 ± 0.6 kcal/mol

reactant: CC(C)CC(=O)CC(=O)OO
product: CC(C)CC1(O)CC(=O)OO1
reaction energy: -4.3 ± 0.5 kcal/mol

reactant: CC(C)CC(=O)CC(=O)OO
product: CC(C)/C=C(/O)CC(=O)OO
reaction energy: 9.9 ± 0.4 kcal/mol

reactant: CCC(CF)CNO[SiH3]
product: CCC(CF)CN[SiH2]O
reaction energy: -70.1 ± 0.6 kcal/mol

reactant: CCC(CF)CNO[SiH3]
product: CCC(CF)C[NH2+]O[SiH2-]
reaction energy: 47.9 ± 0.6 kcal/mol

reactant: CCC(CF)CNO[SiH3]
product: CCC(C=N)CF.O[SiH3]
reaction energy: -24.1 ± 0.6 kcal/mol

reactant: CCC(CF)CNO[SiH3]
product: C=C(CC)CNO[SiH3].F
reaction energy: 13.0 ± 0.6 kcal/mol

reactant: CCC(CF)CNO[SiH3]
product: CCC(C)CNO[SiH2]F
reaction energy: -56.0 ± 0.6 kcal/mol

reactant: CCC(CF)CNO[SiH3]
product: CCC(CF)NCO[SiH3]
reaction energy: -29.6 ± 0.6 kcal/mol

reactant: CCC(CF)CNO[SiH3]
product: CCC(CF)CN=O.[SiH4]
reaction energy: 54.2 ± 0.6 kcal/mol

reactant: CCC(CF)CNO[SiH3]
product: CCC(F)CCNO[SiH3]
reaction energy: -3.3 ± 0.6 kcal/mol

reactant: C/N=N/C(C)=C\N1CCO1
product: CN=[N+]=C(C)/C=N\CC[O-]
reaction energy: 18.3 ± 2.1 kcal/mol

reactant: C/N=N/C(C)=C\N1CCO1
product: CN=[N+]=C(C)/C=N/CC[O-]
reaction energy: 14.3 ± 2.1 kcal/mol

reactant: C/N=N/C(C)=C\N1CCO1
product: CC1=N/N(C)CCO\N=C\1
reaction energy: -2.1 ± 0.7 kcal/mol

reactant: C/N=N/C(C)=C\N1CCO1
product: CC1=N/N(C)CCO/N=C\1
reaction energy: -20.9 ± 0.7 kcal/mol